Computed reactions, easiest found (gas phase, no zero-point energy; products apart; closed-shell steps only; machine-learned potential)

CC(O)C1OO1
- CC=O.O=CO: barrier 26.5 ± 2.0 kcal/mol, ΔE -72.1 ± 0.3 kcal/mol  (loss of acetaldehyde)
- CC(O)OC=O: barrier 29.5 ± 2.1 kcal/mol, ΔE -85.8 ± 0.3 kcal/mol
- C/C(O)=C\OO: barrier 67.5 ± 0.3 kcal/mol, ΔE -0.2 ± 0.2 kcal/mol
- C[C@@H]1OO[C@H]1O: barrier 73.0 ± 0.2 kcal/mol, ΔE -1.2 ± 0.2 kcal/mol
- CC=O.[C]1OO1.[H][H]: barrier 97.4 ± 0.3 kcal/mol, ΔE +71.8 ± 0.2 kcal/mol

CCN(S)P1CCCN(C)O1
- C=NCCCP(O)N(S)CC: barrier 66.9 ± 0.8 kcal/mol, ΔE -24.4 ± 0.8 kcal/mol
- C=C.CN1CCCP(NS)O1: barrier 82.2 ± 0.8 kcal/mol, ΔE +21.6 ± 0.8 kcal/mol  (loss of ethylene)

BC(C)(CC)NNC
- CC[BH2-]/C(C)=[NH+]/NC: barrier 9.7 ± 0.6 kcal/mol, ΔE -3.9 ± 0.6 kcal/mol  ([1,2] shift of a group)

C[C@@]12CO[C@@H]1COCN2
- C=N[C@]1(C)CO[C@@H]1CO: barrier 62.0 ± 0.6 kcal/mol, ΔE +9.9 ± 0.6 kcal/mol
- C=C(C)NCOCC=O: barrier 64.8 ± 0.7 kcal/mol, ΔE -1.9 ± 0.6 kcal/mol
- C=O.CC1=CCOCN1: barrier 66.5 ± 0.7 kcal/mol, ΔE +6.9 ± 0.7 kcal/mol  (retro-[2+2] cycloaddition)

C=N[C@@]1(Br)CC[C@@H]1S
- C/N=C(\Br)CCC=S: barrier 40.0 ± 0.6 kcal/mol, ΔE -8.9 ± 0.6 kcal/mol
- C=NC(Br)CCC=S: barrier 63.4 ± 0.6 kcal/mol, ΔE -2.4 ± 0.6 kcal/mol
- C=NC(Br)(C=S)CC: barrier 71.2 ± 0.6 kcal/mol, ΔE -3.4 ± 0.6 kcal/mol

FC1=CC(S)NC=N1
- Fc1ccncn1.S: barrier 26.4 ± 0.6 kcal/mol, ΔE -5.1 ± 0.6 kcal/mol  (loss of hydrogen sulfide)
- FC1=NC(S)NC=C1: barrier 34.4 ± 0.6 kcal/mol, ΔE +1.4 ± 0.6 kcal/mol  ([1,5] shift of a group)
- N=C/N=C(F)\C=C\S: barrier 34.9 ± 0.6 kcal/mol, ΔE +14.2 ± 0.6 kcal/mol  (ring opening)
- FC1=NCN[C@@H]2S[C@H]12: barrier 52.4 ± 0.6 kcal/mol, ΔE +6.5 ± 0.6 kcal/mol
- FC1=NC=NC(S)C1: barrier 55.2 ± 0.6 kcal/mol, ΔE +1.8 ± 0.6 kcal/mol  ([1,5] hydrogen shift)
- FC1=NCNC(S)=C1: barrier 60.6 ± 0.6 kcal/mol, ΔE +0.9 ± 0.6 kcal/mol  ([1,5] hydrogen shift)

C[Si@@H]1CC=C[C@@]2(Br)CCC[C@@H]12
- Br.C[Si@@H]1C=CC=C2CCC[C@H]21: barrier 29.3 ± 0.8 kcal/mol, ΔE +17.0 ± 0.8 kcal/mol  (loss of hydrogen bromide)
- C[Si@@]12CC[C@@H]1[C@@]1(Br)CCC[C@H]12: barrier 69.8 ± 2.1 kcal/mol, ΔE +13.3 ± 0.8 kcal/mol
- CCC[C@@H]1C(Br)=CC=C[Si@H]1C: barrier 70.5 ± 0.8 kcal/mol, ΔE +14.2 ± 0.8 kcal/mol
- C[Si@@H]1C[C@@H]2C[C@@]23[C@H](Br)CC[C@@H]13: barrier 95.2 ± 0.8 kcal/mol, ΔE +8.9 ± 0.8 kcal/mol

B1CCNC1
- [BH2-]1C=[NH+]CC1: barrier 11.1 ± 0.3 kcal/mol, ΔE +5.2 ± 0.3 kcal/mol  ([1,2] hydrogen shift)
- BCNC=C: barrier 42.9 ± 0.4 kcal/mol, ΔE +21.5 ± 0.3 kcal/mol
- [BH-]1=CC[NH2+]C1: barrier 45.7 ± 0.4 kcal/mol, ΔE +23.2 ± 0.3 kcal/mol  (hydrogen shift)
- C=NCBC: barrier 54.0 ± 0.4 kcal/mol, ΔE +9.2 ± 0.4 kcal/mol
- BCCN=C: barrier 54.0 ± 0.4 kcal/mol, ΔE +20.8 ± 0.3 kcal/mol
- B=CCNC: barrier 54.9 ± 0.4 kcal/mol, ΔE +39.6 ± 0.3 kcal/mol